Computed reactions, easiest found (electronic energies, gas phase; reactants and products apart; closed-shell steps only; from a machine-learned potential)

# CC/C=C(/C)C(C)N
- C/C=C/C(C)=C/C.N: ΔE +9.0 ± 0.6 kcal/mol; activation energy 57.0 ± 0.6 kcal/mol
- C=C/C(C)=C\CC.N: ΔE +11.9 ± 0.6 kcal/mol; activation energy 72.4 ± 0.6 kcal/mol
- C.C/C=C\C(C)=C\N: ΔE +14.4 ± 0.6 kcal/mol; activation energy 74.6 ± 2.1 kcal/mol
- C.C=C/C(C)=C(\C)N: ΔE +10.9 ± 0.6 kcal/mol; activation energy 79.4 ± 2.1 kcal/mol
- C/C=C/CC.CC=N: ΔE +17.8 ± 0.6 kcal/mol; activation energy 84.3 ± 2.1 kcal/mol

* * *

# C=C(C)OPC.O=C(F)C1C=N1
- C=C(C[C@@H]1N[C@H]1C(=O)F)OPC: ΔE -32.7 ± 0.8 kcal/mol; activation energy 19.4 ± 0.8 kcal/mol
- CPO[C@@]1(C)CC=N[C@@H]1C(=O)F: ΔE -58.3 ± 0.8 kcal/mol; activation energy 38.0 ± 0.9 kcal/mol
- CPOC(C)CN1C=C1C(=O)F: ΔE +17.9 ± 0.9 kcal/mol; activation energy 50.5 ± 0.9 kcal/mol

* * *

# C/C=C(\C)NP
- CC(=N)C(C)P: ΔE -0.4 ± 0.4 kcal/mol; activation energy 45.2 ± 0.6 kcal/mol
- C=CC(C)NP: ΔE +6.9 ± 0.4 kcal/mol; activation energy 85.7 ± 0.4 kcal/mol